Calculated relative energies of isomers, kJ/mol (gas phase, no zero-point energy; best shapes found; from a machine-learned potential, ±2 kJ/mol)

| isomer | energy |
|---|---|
| CC(=O)C(F)CON | 0 |
| CC(O)(F)/C=C\ON | 2 |
| CC(F)C(=O)CON | 15 |
| C=C(F)C(O)CON | 59 |
| C[C@]1(F)O[C@H]1CON | 75 |